Easiest reactions found, calculated (electronic energies, gas phase; products apart; closed-shell steps only)

reaction, barrier, reaction energy (kcal/mol)
COC(C)C#CCCCl >> C=O.CC=C=CCCCl  50 ± 1  11 ± 1
COC(C)C#CCCCl >> C=CC#CC(C)OC.Cl  62 ± 1  17 ± 1
COC(C)C#CCCCl >> CC=C=C=CCCl.CO  70 ± 1  25 ± 1
CC(C)(O)C(C)(C)NC=O >> C.CC(=O)C(C)(C)NC=O  88 ± 1  10 ± 1
CC(C)(O)C(C)(C)NC=O >> CC(C)=O.CC(C)NC=O  91 ± 1  12 ± 1
CC(C)(O)C(C)(C)NC=O >> CC(C)=NC=O.CC(C)O  103 ± 1  30 ± 1
COC#CC1=CCCSS1 >> C=CC(=S)C#COC.C=S  48 ± 1  44 ± 1
COC#CC1=CCCSS1 >> CC(=C=O)C1=CCCSS1  50 ± 2  -41 ± 1
COC#CC1=CCCSS1 >> COC#CC(=S)CCC=S  66 ± 1  18 ± 1
COC#CC1=CCCSS1 >> C=C/C=C(/C#COC)SS  66 ± 1  16 ± 1